Reactions found by calculation (electronic energies, gas phase; products apart; from a machine-learned potential)

COC(/C(=C\[OH:2])C(C)C=O)=[CH2:1]>>CO/C(=C(/C=[O:2])C(C)C=O)[CH3:1]
broken O2-H3; formed C1-H3
ΔE -6.4 ± 0.5 kcal/mol, Ea = 23.0 ± 0.5 kcal/mol

C=[C:1](/C(=C\[OH:3])C(C)C=O)[O:2]C>>C=[C:1]=C(C=[O:3])C(C)C=O.C[OH:2]
broken C1-O2, O3-H4; formed O2-H4
ΔE +26.4 ± 0.5 kcal/mol, Ea = 46.8 ± 0.5 kcal/mol

COC(/C(C(C)[CH:3]=[O:4])=[CH:2]\O)=[CH2:1]>>COC1=C2[C@@H](C)[C@H:3]([C@H:2]2O)[O:4][CH2:1]1
formed C1-O4, C2-C3
ΔE +60.2 ± 0.5 kcal/mol, Ea = 71.4 ± 0.5 kcal/mol

C=C(OC)/[C:1](C(C=O)[CH3:3])=[CH:2]\O>>C=C(OC)[C@:1]1([CH2:2]O)[C@H](C=O)[CH2:3]1
broken C3-H4; formed C1-C3, C2-H4
ΔE +11.4 ± 0.4 kcal/mol, Ea = 88.0 ± 2.0 kcal/mol